Computed activation energies (electronic energies, gas phase; from a machine-learned potential, ±3 kJ/mol)

**N#C[C@@]1(Br)[C@H](N)[C@@H]1O**
- N#C/C(C=[NH2+])=C/O.[Br-]: Ea = 107 kJ/mol  (loss of bromide)